Loss of hydrogen: 6 computed examples (electronic energies, gas phase; closed-shell steps only; machine-learned potential, ±0.4 kcal/mol)

barrier in kcal/mol
C[Si@@H](O)[C@H](N)S | C[SiH](O)C(N)=S.[H][H] | 69.9
CP/C=C(\C)S | C/P=C/C(C)=S.[H][H] | 57.4
COC1=C(N)C1F | COC1=C(F)C1=N.[H][H] | 89.1
SC1COCCO1 | S=C1COCCO1.[H][H] | 78.7
FC1=C(CS)P1 | FC1=PC/1=C\S.[H][H] | 56.4
CC(C)C#CN | C=C(C)C#CN.[H][H] | 121.7